Computed reactions, easiest found (gas phase, electronic energies; reactants and products apart)

# CC1=C2[C@@H]1[C@@H]2O.FC1CNSC1
1. CC1=C[C@H](O)[C@@H]1[C@@]1(F)CNSC1; barrier 36.0 ± 0.9 kcal/mol   reaction energy -71.0 ± 0.8 kcal/mol
# CON1/C(=C(/O)F)C1S
1. C=O.O[C@@H](F)C1=N[C@@H]1S; barrier 29.7 ± 0.6 kcal/mol   reaction energy -28.0 ± 0.6 kcal/mol  (loss of formaldehyde)
2. C=O.O[C@@H](F)C1=N[C@H]1S; barrier 30.7 ± 0.7 kcal/mol   reaction energy -28.4 ± 0.7 kcal/mol  (loss of formaldehyde)
3. CO.O=C(F)C1=NC1S; barrier 31.4 ± 0.6 kcal/mol   reaction energy -37.0 ± 0.7 kcal/mol  (loss of methanol)
4. CO[C@@](O)(F)C1=N[C@H]1S; barrier 35.0 ± 2.1 kcal/mol   reaction energy -49.3 ± 0.6 kcal/mol  ([1,3] shift of a group)
# C=C(CC)[C@@H]1[C@@H](CC)N1N
1. C=C([CH-]/[N+](N)=C\CC)CC; barrier 45.5 ± 0.7 kcal/mol   reaction energy +15.0 ± 0.7 kcal/mol  (ring opening)